Calculated reactions, lowest barriers found (gas phase, electronic energies; products apart; ±0.6 kcal/mol)

reactant: O[C@@H]1C[C@H](F)N2OCN=C1O2
product: C=NC(=O)[C@H](O)C[C@H](F)N=O
barrier: 11.7 kcal/mol
reaction energy: -28.5 kcal/mol

reactant: O[C@@H]1C[C@H](F)N2OCN=C1O2
product: F.OC1C=CN2OCN=C1O2
barrier: 66.9 kcal/mol
reaction energy: +13.9 kcal/mol

reactant: C=C(O)O/C(C)=C\C#N
product: C=C=O.CC(=O)CC#N
barrier: 36.2 kcal/mol
reaction energy: +2.2 kcal/mol

reactant: C=C(O)O/C(C)=C\C#N
product: CC1=CC(=N)CC(=O)O1
barrier: 43.9 kcal/mol
reaction energy: -28.1 kcal/mol

reactant: C=C(O)O/C(C)=C\C#N
product: C/C(O)=C/C#N.C=C=O
barrier: 47.8 kcal/mol
reaction energy: +4.3 kcal/mol

reactant: C=C(O)O/C(C)=C\C#N
product: CC(=O)O/C(C)=C\C#N
barrier: 52.4 kcal/mol
reaction energy: -25.4 kcal/mol

reactant: C=C(O)O/C(C)=C\C#N
product: C=C=CC#N.CC(=O)O
barrier: 52.6 kcal/mol
reaction energy: +5.0 kcal/mol

reactant: C=C(O)O/C(C)=C\C#N
product: C#CC.N#CCC(=O)O
barrier: 60.3 kcal/mol
reaction energy: +8.8 kcal/mol